Calculated reactions, lowest barriers found (gas phase, no zero-point energy; reactants and products apart; closed-shell steps only)

# C=CN(C)C.O=Cc1ccco1
- CN(C)[C@H]1COC=C2OC=C[C@H]21: ΔE 5 ± 1 kcal/mol   barrier 41 ± 1 kcal/mol  ([4+2] cycloaddition)
- C=C(C1C=CO/C1=C/O)N(C)C: ΔE 3 ± 1 kcal/mol   barrier 56 ± 1 kcal/mol  (addition)
# C=CCC=O.Oc1ccccc1
- O=CC[C@H]1C[C@@H]2C=C[C@H]1C=C2O: ΔE 0 ± 1 kcal/mol   barrier 36 ± 1 kcal/mol  ([4+2] cycloaddition)
- C[C@H](CC=O)[C@H]1C=CC=CC1=O: ΔE -7 ± 1 kcal/mol   barrier 36 ± 1 kcal/mol  (addition)
- O=CCCCC1C=CC=CC1=O: ΔE -7 ± 1 kcal/mol   barrier 38 ± 1 kcal/mol  (addition)
- C=CC[C@H]1O[C@H]2C=C[C@@H]1C(O)=C2: ΔE 21 ± 1 kcal/mol   barrier 41 ± 1 kcal/mol  ([4+2] cycloaddition)
- C=CCC(=O)C1(O)C=CCC=C1: ΔE 5 ± 1 kcal/mol   barrier 55 ± 1 kcal/mol  (addition)
# CO.O=CCC(=O)O
- COC(O)CC(=O)O: ΔE -19 ± 1 kcal/mol   barrier 28 ± 1 kcal/mol  (addition)
- COC(=O)CC=O.O: ΔE -5 ± 1 kcal/mol   barrier 45 ± 1 kcal/mol
# COC(=O)C=O.c1cc[nH]c1
- COC(=O)[C@H]1O[C@H]2C=C[C@@H]1N2: ΔE 7 ± 1 kcal/mol   barrier 20 ± 1 kcal/mol  ([4+2] cycloaddition)
- COC(=O)[C@H](O)[C@H]1C=CC=N1: ΔE -8 ± 1 kcal/mol   barrier 27 ± 1 kcal/mol  (addition)
- O=CC(=O)OCC1C=CCN1: ΔE 4 ± 1 kcal/mol   barrier 69 ± 1 kcal/mol  (addition)
# C=CN(C)C.O=CC=O
- CC(OC=C=O)N(C)C: ΔE -1 ± 1 kcal/mol   barrier 37 ± 1 kcal/mol  (addition)
- CN(C)/C=C/O/C=C\O: ΔE -2 ± 1 kcal/mol   barrier 44 ± 2 kcal/mol  (addition)
- C=CN(C)C(C=O)OC: ΔE -12 ± 1 kcal/mol   barrier 60 ± 1 kcal/mol
# C=COC(=O)[C@H](C=C)[C@H](C)O
- C=COC(=O)/C=C\C.CC=O: ΔE 13 ± 1 kcal/mol   barrier 44 ± 1 kcal/mol  (loss of acetaldehyde)
- C=COC(=O)/C=C/C.CC=O: ΔE 11 ± 1 kcal/mol   barrier 45 ± 1 kcal/mol  (loss of acetaldehyde)
- C=CO.C=COC(=O)/C=C/C: ΔE 20 ± 1 kcal/mol   barrier 60 ± 1 kcal/mol
- C#C.C=C[C@@H](C(=O)O)[C@H](C)O: ΔE 29 ± 1 kcal/mol   barrier 64 ± 1 kcal/mol  (loss of acetylene)
- C=C[C@H]1C(=O)OCCO[C@H]1C: ΔE -2 ± 1 kcal/mol   barrier 74 ± 1 kcal/mol
- C=COC(=O)[C@@H]1CCO[C@H]1C: ΔE -9 ± 1 kcal/mol   barrier 79 ± 1 kcal/mol
# C1=NOC[SiH2]1.N=CNCCCl
- ClCC/N=C\NC1NOC[SiH2]1: ΔE 0 ± 1 kcal/mol   barrier 39 ± 1 kcal/mol  (addition)
- ClCCN/C=N\[SiH]1C=NOC1.[H][H]: ΔE -6 ± 1 kcal/mol   barrier 40 ± 1 kcal/mol
- C=NOC[SiH2]N(C=N)CCCl: ΔE -21 ± 1 kcal/mol   barrier 46 ± 1 kcal/mol
# C[C@@H]1[C@H]2CC(=CO2)[C@H]1ON
- C[C@@H]1[C@H]2C[C@@H]3[C@H](O2)[C@]13ON: ΔE -41 ± 1 kcal/mol   barrier 70 ± 1 kcal/mol
# CC/C(=C\O)CC(C)C
- C.C=C(C=O)CC(C)C: ΔE 8 ± 1 kcal/mol   barrier 66 ± 1 kcal/mol  (loss of methane)
- CCC(C=O)CC(C)C: ΔE -6 ± 1 kcal/mol   barrier 67 ± 1 kcal/mol  ([1,3] hydrogen shift)
- CC(C)CC1(CO)CC1: ΔE 9 ± 1 kcal/mol   barrier 90 ± 2 kcal/mol
# COc1ccc(C=O)cc1.c1c[nH]cn1
- CO[C@@]12C=C[C@@](C=O)(C=C1)[C@H]1NC=N[C@H]12: ΔE 26 ± 1 kcal/mol   barrier 43 ± 1 kcal/mol  ([4+2] cycloaddition)
# CN.O=C[N+](=O)[O-]
- CNC=O.O=NO: ΔE -27 ± 1 kcal/mol   barrier -2 ± 1 kcal/mol
# N[C@H]1O[C@H]2N[C@@]12CF
- N=CC(N)(C=O)CF: ΔE -29 ± 1 kcal/mol   barrier 23 ± 1 kcal/mol
- N[C@@H](O)[C@@]1(CF)C=N1: ΔE -3 ± 1 kcal/mol   barrier 53 ± 1 kcal/mol
- NC1OCN=C1CF: ΔE -36 ± 1 kcal/mol   barrier 67 ± 1 kcal/mol